Calculated reactions, lowest barriers found (gas phase, electronic energies; products apart)

reaction, barrier, reaction energy (kcal/mol)
CCC(F)(COC)OC=O>>C/C=C(\F)COC.O=CO,51.4 ± 0.7,18.4 ± 0.7
CCC(F)(COC)OC=O>>CC/C(F)=C\OC.O=CO,52.2 ± 0.7,19.4 ± 0.7
CCC(F)(COC)OC=O>>C/C=C(/F)COC.O=CO,53.5 ± 0.7,20.0 ± 0.7
CCC(F)(COC)OC=O>>CCC(O)(F)COC.[C-]#[O+],61.7 ± 0.7,2.8 ± 0.7
CCC(F)(COC)OC=O>>C/C=C(/COC)OC=O.F,63.2 ± 0.7,17.8 ± 0.7
CCC(F)(COC)OC=O>>CC/C(F)=C/OC.O=CO,66.8 ± 0.7,19.4 ± 0.7
CCC(F)(COC)OC=O>>CC/C(=C/OC)OC=O.F,68.6 ± 0.7,17.1 ± 0.7
CCC(F)(COC)OC=O>>CCC(F)COC.O=C=O,80.9 ± 0.7,-15.4 ± 0.7
CCC(F)(COC)OC=O>>CCC(O)(F)COCC=O,88.5 ± 0.7,3.9 ± 0.7
CCC(F)(COC)OC=O>>C.CCC(F)(C=O)OC=O,90.3 ± 2.1,0.7 ± 0.7